Isomers, calculated energies in kcal/mol (gas phase, electronic energies; best shapes found; ±0.6 kcal/mol)

CC/C(=C/O)OCON < CC/C(=C/O)OC[NH2+][O-] < CCC1([CH-][OH2+])NOCO1
0.0, 18.4, 60.2

---

NC/C=N\COC=O < C=NCOC(O)C=N < N[C@@H]1CN2CO[C@@H]1O2 < NC1=CON(CO)C1 < NC1[C]OCN(O)C1
0.0, 15.6, 28.2, 39.6, 85.9